Calculated barriers (electronic energies, gas phase; closed-shell steps only; from a machine-learned potential)

Reactant: O=CC=[OH+]
Product: [O+]#CCO
Barrier: 1.36 ± 0.01 eV

Reactant: O=CC=[OH+]
Product: C#[O+].[C-]#[O+].[H][H]
Barrier: 1.92 ± 0.01 eV

* * *

Reactant: C[Si](C)(C)[C@@H](O)[C@@H](O)CCC#N
Product: C[Si](C)(C)[C@@H](O)[C@@H]1CCC(=N)O1
Barrier: 2.87 ± 0.04 eV

Reactant: C[Si](C)(C)[C@@H](O)[C@@H](O)CCC#N
Product: C[Si](C)(C)/C(O)=C/CCC#N.O
Barrier: 2.99 ± 0.04 eV

Reactant: C[Si](C)(C)[C@@H](O)[C@@H](O)CCC#N
Product: C[Si](C)(C)[C@@H](O)[C@@H](O)CC=C=N
Barrier: 4.06 ± 0.04 eV

Reactant: C[Si](C)(C)[C@@H](O)[C@@H](O)CCC#N
Product: CCC#N.C[Si](C)(C)C(O)C=O
Barrier: 4.21 ± 0.04 eV

Reactant: C[Si](C)(C)[C@@H](O)[C@@H](O)CCC#N
Product: C[Si](C)(C)C=O.N#CCCCO
Barrier: 4.40 ± 0.04 eV

* * *

Reactant: O=C1N=CC12C=CC2
Product: O=C=N/C=C1/C=CC1
Barrier: 1.05 ± 0.02 eV

Reactant: O=C1N=CC12C=CC2
Product: O=C=N/C=C1\C=CC1
Barrier: 1.11 ± 0.02 eV

Reactant: O=C1N=CC12C=CC2
Product: C=C/C=C1/C=NC1=O
Barrier: 1.31 ± 0.03 eV

Reactant: O=C1N=CC12C=CC2
Product: C#N.O=C=C1C=CC1
Barrier: 2.02 ± 0.02 eV